Loss of water: 6 computed examples (gas phase, no zero-point energy; products apart; closed-shell steps only; ±3 kJ/mol)

barrier, reaction energy in kJ/mol
CCCN(NCl)C(C)(N)O | CCCN(NCl)C(C)=N.O | 194 | +23
C[C@H](O)[C@](C)(O)F | C=C(F)C(C)O.O | 338 | +117
C[C@H]1CC=C(O)[C@@](C)(Cl)P1O | CC1=PC(C)(Cl)C(O)=CC1.O | 282 | +130
C=C(O)C(C)CNO | C=C(O)C(C)C=N.O | 253 | -100
C=CCOB(O)O | O.OB1C=CCO1 | 291 | +109
CC(C)(C)COB(O)O | CC1(C)COB(O)C1.O | 299 | +134